Computed reactions, easiest found (electronic energies, gas phase; reactants and products apart; closed-shell steps only; from a machine-learned potential)

Start: N=C1CCN1.OCC#CCl

| product | barrier (kJ/mol) | reaction energy (kJ/mol) | kind |
|---|---|---|---|
| OC/C(=C\Cl)NC1=NCC1 | 103 ± 3 | -184 ± 3 | addition |
| C#CCl.C=O.N=C1CCN1 | 190 ± 3 | 83 ± 3 | loss of formaldehyde |

---

Start: Cl/C=C1/CN1

| product | barrier (kJ/mol) | reaction energy (kJ/mol) | kind |
|---|---|---|---|
| CN=C=CCl | 232 ± 2 | -42 ± 2 |  |

---

Start: FC1CSC1=S

| product | barrier (kJ/mol) | reaction energy (kJ/mol) | kind |
|---|---|---|---|
| [CH2-][S+]1S/C1=C\F | 216 ± 9 | 185 ± 2 | [3,4] sigmatropic shift |
| C=CF.S=C=S | 227 ± 9 | 5 ± 2 | retro-[2+2] cycloaddition |
| FC(C#[S+])C[S-] | 270 ± 9 | 242 ± 9 | ring opening |
| FC(=S)C1CS1 | 279 ± 2 | 11 ± 2 |  |
| FC(=C=S)CS | 284 ± 2 | 94 ± 2 |  |
| FCC1SC1=S | 287 ± 2 | 39 ± 2 |  |
| F.S=C1C=CS1 | 309 ± 2 | 83 ± 2 | loss of hydrogen fluoride |

---

Start: CNNC(C)(C)C(O)O

| product | barrier (kJ/mol) | reaction energy (kJ/mol) | kind |
|---|---|---|---|
| CNNC(C)(C)C=O.O | 185 ± 3 | 47 ± 3 | loss of water |
| C=N.CC(C)(N)C(O)O | 295 ± 3 | -27 ± 3 |  |
| CNNC(C)C.O=CO | 350 ± 3 | 22 ± 3 | loss of formic acid |
| C.CN/N=C(\C)C(O)O | 420 ± 3 | 40 ± 3 | loss of methane |

---

Start: C[C@H](CP)[C@@H]1COO1

| product | barrier (kJ/mol) | reaction energy (kJ/mol) | kind |
|---|---|---|---|
| CC1C[PH2]2OCC1O2 | 68 ± 2 | -367 ± 2 |  |
| C=O.CC(C=O)CP | 112 ± 9 | -227 ± 2 | retro-[2+2] cycloaddition |

---

Start: CN[C@H](N)C[C@@](C)(N)SC

| product | barrier (kJ/mol) | reaction energy (kJ/mol) | kind |
|---|---|---|---|
| CN.CSC(C)(N)CC=N | 241 ± 3 | 73 ± 3 | loss of methylamine |
| C/N=C/CC(C)(N)SC.N | 241 ± 3 | 44 ± 3 | loss of ammonia |
| C/N=C\CC(C)(N)SC.N | 283 ± 3 | 62 ± 3 | loss of ammonia |